Loss of acetylene, calculated reaction energy (gas phase, no zero-point energy; products apart; closed-shell steps only; from a machine-learned potential, ±0.4 kcal/mol)

(reaction energy; kcal/mol)
- C=CCC(=S)CN → C#C.C=C(S)CN: +40.0
- C=CCC(=C)C(C)OC → C#C.C=C(C)C(C)OC: +37.2
- C=CCC(CO)=C(C)C → C#C.C=C(CO)C(C)C: +39.7
- C=C[C@H]1C=CC[C@@H]1C → C#C.CC1C=CCC1: +39.6